Substitution at carbon: 4 computed examples (gas phase, no zero-point energy; relative to separate molecules; products apart, ions in contact)

(barrier, reaction energy; kcal/mol)
C=C=C(N)CO.N/C=C(\Cl)CN | C=C(C(=[NH2+])CO)/C(=C\N)CN.[Cl-] | 28.3 ± 2.2 | -30.8 ± 0.8
COC(C)=O.[CH2-][S+](C)C | CC(=O)[O-].CC[S+](C)C | 23.9 ± 0.6 | -30.6 ± 0.6
C=[N+]=[N-].CC1CO1 | N#N.[CH2-][O+]1CC1C | 27.6 ± 0.5 | 18.8 ± 0.5
C=[N+]=[N-].COCC1CO1 | N#N.[CH2-][O+](C)CC1CO1 | 29.4 ± 0.6 | 19.9 ± 0.6